Calculated reactions (gas phase, no zero-point energy; from a machine-learned potential, ±0.6 kcal/mol)

reaction, barrier (kcal/mol)
CCC(=O)C(C)(Cl)CC >> C=C(CC)C(=O)CC.Cl  54.0
CCC(=O)C(C)(Cl)CC >> C/C=C(\C)C(=O)CC.Cl  54.2
CCC(=O)C(C)(Cl)CC >> C=C.CC/C(O)=C(/C)Cl  62.8
CCC(=O)C(C)(Cl)CC >> CCC(C)(CC)C(=O)Cl  68.4
CCC(=O)C(C)(Cl)CC >> C/C=C(\O)C(C)(Cl)CC  74.5
CCC(=O)C(C)(Cl)CC >> CC=C=O.CCC(C)Cl  86.1